Isomers, calculated energies in kcal/mol (gas phase, electronic energies; best shapes found; from a machine-learned potential)

C[C@H]1C[C@H](F)N=C1F < CC1=C(F)NC(F)C1 < CC1C[C-](F)[NH+]=C1F < C=C(C)[C-](F)/[NH+]=C/F
0, 7 ± 1, 50 ± 1, 65 ± 1

---

CC(=O)N(CN)/N=C\O < C/C(O)=[N+](CN)\N=C/[O-] < C=C(O)N(CN)/N=C\O
0, 15 ± 1, 25 ± 1

---

CC(C)(O)C1C=CCS1 < C/C=C/C(=S)C(C)(C)O < C/C=C\C(=S)C(C)(C)O < C=C/C=C(\S)C(C)(C)O < CC(C)(O)C(=S)C1CC1
0, 11 ± 1, 14 ± 1, 16 ± 1, 18 ± 1

---

N=CCC#C/C=N/O < C=C=C(CC=N)N=O < N/C=C/C#CCN=O < N=CCC#CCN=O < N=CC=C=C1CN1O
0, 13 ± 1, 14 ± 1, 18 ± 1, 32 ± 1

---

CC/C=P/F < C=CCPF < FPC1CC1 < FCCC=P < CCC#[PH]F
0, 6 ± 1, 10 ± 1, 29 ± 1, 52 ± 1

---

CSC(Cl)C=O ≈ ClC1COCS1 < C=C(Cl)SCO < C=[O+]CC([S-])Cl
0, 0, 9 ± 1, 70 ± 2

---

CCC(=S)/C(CC)=N/C < C/C=C(\NC)C(=S)CC < C/C=C/C(CC)=[N+](/C)[S-] < CCC1=C(CC)N(C)S1
0, 1 ± 1, 12 ± 1, 15 ± 1

---

C=C(N=N)C(F)(Cl)Br < F[C@]1(Br)C[C@H]1/N=N/Cl < FC1(Br)C/C1=N/NCl
0, 20 ± 1, 38 ± 1

---

C=C1NC(P)CO1 < NC1CO[C]CP1 ≈ C#COCC(N)P
0, 41 ± 1, 41 ± 1

---

CC/C(C)=C/OB(O)O < CCC(C)(C=O)B(O)O < CC[C@]1(B(O)O)C[C@H]1O
0, 21 ± 1, 39 ± 1